Computed activation energies (electronic energies, gas phase; relative to separate molecules; closed-shell steps only)

CN(N)C[C:2]1=N[CH:1]1C>>CN(N)C[C:2]/N=[CH:1]\C
broken C1–C2
barrier 50.9 ± 0.6 kcal/mol

CC1N=C1[CH2:1][N:2](C)[NH2:3]>>CC1N=C1/[CH:1]=[N:2]/C.[NH3:3]
broken C1–H4, N2–N3; formed N3–H4
barrier 58.8 ± 0.6 kcal/mol

CC1N=C1C[N:1]([CH3:2])[NH2:3]>>CC1N=C1C[N:1]=[CH2:2].[NH3:3]
broken N1–N3, C2–H4; formed N3–H4
barrier 68.3 ± 2.1 kcal/mol

CN(N)[CH2:3]C1=[N:2][CH:1]1C>>CN(N)[C@@H:3]1C(=[NH:2])[C@@H:1]1C
broken C1–N2, C3–H4; formed C1–C3, N2–H4
barrier 69.1 ± 2.1 kcal/mol

CN(N)[CH2:3]C1=N[CH:2]1[CH3:1]>>CN(N)/[CH:3]=C1N=[CH:2]\1.[CH4:1]
broken C1–C2, C3–H4; formed C1–H4
barrier 98.3 ± 0.6 kcal/mol

CC1N=C1[CH2:1][N:2](C)[NH2:3]>>CC1N=C1[CH3:1].C[N:2]=[NH:3]
broken C1–N2, N3–H4; formed C1–H4
barrier 103.2 ± 2.1 kcal/mol

---

C1O[PH:3][C@@H]2O[C@H]12.NS[CH:1](O)[CH:2]=O>>NS[CH2:1]O.O=[CH:2][P:3]1OC[C@H]2O[C@H]21
broken C1–C2, P3–H4; formed C1–H4, C2–P3
barrier 66.8 ± 0.9 kcal/mol

C1O[PH:3][C@@H:4]2O[C@H]12.NSC(O)[CH:1]=[O:2]>>NS[C@H](O)[C@H:1]1[O:2][PH:3]OC[C@H]2O[C@H:4]21
broken P3–C4; formed C1–C4, O2–P3
barrier 69.9 ± 0.9 kcal/mol

---

C=C(O)C(Br)[OH:4].FC[O:3][NH:2][CH3:1]>>C=C(O)C(Br)[OH:4].FC[OH:3].[CH2:1]=[NH:2]
broken C1–H5, N2–O3, N2–H6, O4–H7; formed N2–H5, O3–H7, H6–O4
barrier 62.3 ± 0.8 kcal/mol

---

CNC[C:2](Cl)=[CH2:1].NCC[B:4](S)[CH3:3]>>CNC[C@H:2](Cl)[C@H:1]([CH3:3])[B:4](S)CCN
broken C1–H5, C3–B4; formed C1–C3, C1–B4, C2–H5
barrier 54.8 ± 0.8 kcal/mol